Isomers by computed energy, kcal/mol (electronic energies, gas phase; best shapes found; from a machine-learned potential, ±0.5 kcal/mol)

| isomer | energy |
|---|---|
| CC1COC(=S)C1 | 0 |
| C=C(S)/C=C/CO | 25 |
| OCC1CC(=S)C1 | 27 |
| OCC1C=C(S)C1 | 33 |